Easiest reactions found, calculated (electronic energies, gas phase; products in contact; from a machine-learned potential)

# O=[N+]([O-])C(Cl)C[S-]
* ClC1CS1.O=N[O-], activation energy 0.98 ± 0.02 eV   energy change 0.23 ± 0.02 eV
* O=NC(Cl)CS[O-], activation energy 1.23 ± 0.02 eV   energy change 0.31 ± 0.09 eV  ([1,4] shift of a group)
* [O-][N+]([O-])=C(Cl)CS, activation energy 1.41 ± 0.02 eV   energy change 0.29 ± 0.02 eV  ([1,3] hydrogen shift)
* O=NO.[S-]/C=C/Cl, activation energy 2.15 ± 0.09 eV   energy change -0.10 ± 0.02 eV
* O=NO.[S-]/C=C\Cl, activation energy 2.23 ± 0.09 eV   energy change -0.19 ± 0.02 eV
* C=CCl.[O-][N+]([O-])=S, activation energy 2.51 ± 0.02 eV   energy change 0.31 ± 0.02 eV
* O=NOC(Cl)C[S-], activation energy 2.65 ± 0.09 eV   energy change 0.05 ± 0.02 eV  ([1,2] shift of a group)
* [O-]/[N+](O)=C(\Cl)C[S-], activation energy 3.11 ± 0.02 eV   energy change 0.28 ± 0.02 eV  ([1,3] hydrogen shift)

---

# [S-]C[C@@H](Cl)[C@H]1CO1
* [O-][C@@H]1CSC[C@H]1Cl, activation energy 0.71 ± 0.02 eV   energy change -0.52 ± 0.02 eV  ([1,5] shift of a group)
* [O-]C[C@@H]1SC[C@H]1Cl, activation energy 1.01 ± 0.02 eV   energy change 0.50 ± 0.02 eV
* C=CC(Cl)CS[O-], activation energy 1.88 ± 0.03 eV   energy change 0.19 ± 0.02 eV
* [O-]C/C=C(\Cl)CS, activation energy 1.98 ± 0.02 eV   energy change 0.86 ± 0.02 eV

---

# OC(Cl)C[S-]
* O=CCS.[Cl-], activation energy 0.25 ± 0.02 eV   energy change -0.46 ± 0.02 eV  (loss of chloride)
* OC1CS1.[Cl-], activation energy 0.50 ± 0.02 eV   energy change -0.43 ± 0.02 eV  (loss of chloride)
* O[C]CS.[Cl-], activation energy 2.46 ± 0.02 eV   energy change 2.04 ± 0.02 eV  (loss of chloride)
* O[C-](Cl)CS, activation energy 2.46 ± 0.02 eV   energy change 2.04 ± 0.02 eV  ([1,3] hydrogen shift)

---

# CSC(Cl)C[S-]
* CSC1CS1.[Cl-], activation energy 0.24 ± 0.02 eV   energy change -0.45 ± 0.02 eV  (loss of chloride)
* C[S-].ClC1CS1, activation energy 1.45 ± 0.02 eV   energy change 0.97 ± 0.02 eV
* CS[C-](Cl)CS, activation energy 1.74 ± 0.02 eV   energy change 1.39 ± 0.02 eV  ([1,3] hydrogen shift)
* CSCC=S.[Cl-], activation energy 2.21 ± 0.02 eV   energy change -0.52 ± 0.02 eV  (loss of chloride)

---

# COCC(Cl)C[S-]
* COCC1CS1.[Cl-], activation energy 0.43 ± 0.02 eV   energy change -0.33 ± 0.02 eV  (loss of chloride)
* COC/C=C\S.[Cl-], activation energy 1.80 ± 0.02 eV   energy change -0.11 ± 0.02 eV  (loss of chloride)
* COC[C-](Cl)CS, activation energy 2.05 ± 0.02 eV   energy change 1.80 ± 0.02 eV  ([1,3] hydrogen shift)
* CSCC(Cl)C[O-], activation energy 2.91 ± 0.02 eV   energy change 0.42 ± 0.02 eV  ([1,5] shift of a group)
* CO/C=C/Cl.[CH2-]S, activation energy 3.22 ± 0.02 eV   energy change 2.72 ± 0.02 eV

---

# CC(=O)OC(Cl)C[S-]
* CC(=O)OC1CS1.[Cl-], activation energy 0.32 ± 0.02 eV   energy change -0.26 ± 0.03 eV  (loss of chloride)
* CC(=O)SCC=O.[Cl-], activation energy 0.46 ± 0.02 eV   energy change -0.56 ± 0.02 eV  (loss of chloride)
* C=C([O-])OC(Cl)CS, activation energy 1.03 ± 0.02 eV   energy change 0.74 ± 0.02 eV  ([1,6] hydrogen shift)
* CC(=O)O/C=C\S.[Cl-], activation energy 2.01 ± 0.02 eV   energy change -0.01 ± 0.02 eV  (loss of chloride)